Calculated barriers (gas phase, no zero-point energy; closed-shell steps only; ±1.3 kJ/mol)

reaction, barrier (kJ/mol)
CCC1C=COC1>>CC/C(C)=C/C=O,271
CCC1C=COC1>>C1=CCOC1.C=C,281
CCC1C=COC1>>CC[C@@H]1[C@@H]2CO[C@H]12,399